Calculated relative energies of isomers, kcal/mol (gas phase, electronic energies; best shapes found; from a machine-learned potential, ±0.5 kcal/mol)

COC(C)/C(Br)=[N+](/N)[S-]  0
CO/C(C)=C(\Br)N(N)S  2
CO/C(C)=C(\Br)N([NH3+])[S-]  27

CC(C)(F)SCNC=O  0
C[C@@]1(F)C[C@@H](O)NCS1  1
CC(F)(CC=O)SCN  16
C=N[C@H](O)C[C@@](C)(F)S  22
C=C(F)CC(O)NCS  24

CC1OCCP1  0
C/C=P/CCO  11
C/C=P\CCO  11
C=CPC(C)O  12
C=CPCCO  13
C=COCCP  20

C#CC1C=CCC1=O  0
C#CC1=COCC=C1  12
C#C/C(C=O)=C/C=C  14
C#CC(=C=O)/C=C\C  17
C#CC1=CO[C@@H]2C[C@H]12  23
C#C/C(C=C=C)=C/O  33